Loss of methanethiol, calculated (electronic energies, gas phase; products apart; closed-shell steps only; ±3 kJ/mol)

(reaction energy; kJ/mol)
CSC(C)(P)CN>>CC(=P)CN.CS  84
CC=C=NC(NO)SC>>CC#C/N=C/NO.CS  91
CCC(=O)NC(C)SC>>C/C=N/C(=O)CC.CS  123
CSC(C)C(C)(C)O>>C=CC(C)(C)O.CS  107
CSCCN(C)C(Br)Br>>C=CN(C)C(Br)Br.CS  83
C/C=C(/SC)C(C)(C)C>>CC#CC(C)(C)C.CS  116